Loss of hydrogen, calculated reaction energy and barrier (gas phase, electronic energies; products apart; closed-shell steps only; ±1.9 kJ/mol)

(reaction energy, barrier; kJ/mol)
N/C=C(\N)Br>>N=CC(=N)Br.[H][H]  119  301
N#CCCC(N)N>>N#CCCC(=N)N.[H][H]  81  351
O=C1CC[SiH2]O1>>O=C1CC=[SiH]O1.[H][H]  268  396
CC1NCCC1(C)C>>CC1=NCCC1(C)C.[H][H]  89  416
N=CSCO>>N=CSC=O.[H][H]  107  421
CC(F)(CO)NN>>CC(F)(C=O)NN.[H][H]  126  430